Calculated reaction energies (gas phase, electronic energies; products apart; machine-learned potential, ±0.02 eV)

Reactant: F[C@@H]1C=NC=N[C@H]1Br
Product: FC1CN=CN=C1Br
Reaction energy: -0.13 eV

Reactant: F[C@@H]1C=NC=N[C@H]1Br
Product: F/C=C/N=C\N=C/Br
Reaction energy: +0.62 eV

Reactant: F[C@@H]1C=NC=N[C@H]1Br
Product: F[C@H]1C=N[C@H](Br)N=C1
Reaction energy: +0.03 eV

Reactant: F[C@@H]1C=NC=N[C@H]1Br
Product: FC1=CN=CNC1Br
Reaction energy: -0.55 eV

Reactant: F[C@@H]1C=NC=N[C@H]1Br
Product: Brc1ccncn1.F
Reaction energy: -0.95 eV

Reactant: F[C@@H]1C=NC=N[C@H]1Br
Product: F[C@@H](Br)[C@H]1C=NC=N1
Reaction energy: -0.25 eV

Reactant: C=CC(CN)/C(C=O)=N/C
Product: C/C=C/C(C=O)=N/C.C=N
Reaction energy: +0.84 eV

Reactant: C=CC(CN)/C(C=O)=N/C
Product: CN=C=COC/C=C/CN
Reaction energy: +1.27 eV

Reactant: C=CC(CN)/C(C=O)=N/C
Product: C=CC/C(C=O)=N/C.C=N
Reaction energy: +1.00 eV